Addition, calculated reaction energy (gas phase, electronic energies; relative to separate molecules; closed-shell steps only; ±3 kJ/mol)

(reaction energy; kJ/mol)
C#CCc1ccccn1.CC(=O)O | C=C(Cc1ccccn1)OC(C)=O | -115
BO.c1ccncc1 | OBC1C=NC=CC1 | -2
CS.Clc1ccccn1 | CSC1C=CCC(Cl)=N1 | +24
Br.NC(=O)c1ccccn1 | NC(=O)[C@@H]1C=C[C@@H](Br)C=N1 | +69
COCc1ccccn1.[SiH4] | COCC1=CCC=CN1[SiH3] | -53
N#CCc1ccccn1.c1cc[nH]c1 | N#CCC1=NCC=CC1c1cc[nH]c1 | +25